Partners for Nc1ccc(CC=O)cc1: lowest computed barriers found (gas phase, electronic energies; relative to separate molecules; closed-shell steps only; machine-learned potential, ±0.8 kcal/mol)

| partner | products | barrier (kcal/mol) | reaction energy (kcal/mol) |
|---|---|---|---|
| formaldehyde oxide | Nc1ccc(CC2OCOO2)cc1 | -7.4 | -54.7 |
| phosphaethene | CPO/C=C\c1ccc(N)cc1 | 24.4 | -29.4 |
| hydroxylamine | Nc1ccc(CC(O)NO)cc1 | 26.8 | -16.8 |
| hydrogen bromide | NC1=CC=C(CC=O)C(Br)C1 | 27.6 | 7.0 |
| hydrogen sulfide | Nc1ccc(CC(O)S)cc1 | 35.4 | -12.0 |
| nitric acid | N[C@]12C=CC(CC=O)=C[C@H]1ON(O)O2 | 43.5 | 20.8 |